Calculated reaction path (gas phase, no zero-point energy; ±0.06 eV)

C=C1C(Cl)=NON[Si]1(S)NC → C=C1C(Cl)=NNO[Si]1(S)NC

19
reactant, positions in Å
C 1.797 -0.381 -1.318
C 1.207 -0.298 -0.118
C 1.991 -0.018 1.096
Cl 3.645 -0.535 1.151
N 1.591 0.570 2.157
O 0.231 1.056 2.041
N -0.714 0.048 1.762
Si -0.617 -0.579 0.166
S -1.142 -2.633 0.075
N -1.675 0.170 -0.911
C -1.898 1.609 -0.962
H 1.205 -0.555 -2.207
H 2.866 -0.271 -1.445
H -0.970 -0.434 2.609
H 0.067 -3.051 0.470
H -2.081 -0.352 -1.668
H -1.461 2.071 -0.078
H -1.440 2.064 -1.841
H -2.962 1.841 -0.963

19
transition state, 0.88 eV above the reactant
C 1.710 0.229 -1.128
C 1.265 -0.204 0.059
C 2.212 -0.535 1.147
Cl 3.850 -1.019 0.676
N 1.987 -0.553 2.377
O 0.071 1.079 2.271
N -0.932 0.483 1.702
Si -0.559 -0.503 0.299
S -0.958 -2.552 0.654
N -1.558 -0.073 -0.989
C -1.874 1.290 -1.396
H 1.012 0.461 -1.922
H 2.765 0.363 -1.333
H -1.754 0.380 2.291
H 0.140 -2.708 1.410
H -1.874 -0.786 -1.625
H -1.493 1.987 -0.652
H -1.423 1.544 -2.356
H -2.952 1.439 -1.469

19
product, -1.50 eV relative to the reactant
C 1.724 -0.443 -1.306
C 1.108 -0.391 -0.113
C 1.834 -0.153 1.138
Cl 3.552 0.106 1.060
N 1.354 -0.163 2.321
O -0.905 0.121 1.575
N 0.028 -0.456 2.519
Si -0.737 -0.544 0.067
S -1.421 -2.534 -0.156
N -1.667 0.379 -0.984
C -1.623 1.830 -1.092
H 1.153 -0.633 -2.205
H 2.790 -0.298 -1.410
H -0.236 0.001 3.381
H -0.247 -3.069 0.201
H -2.260 -0.080 -1.652
H -0.951 2.228 -0.333
H -1.254 2.150 -2.067
H -2.605 2.273 -0.926

Bond lengths, start to saddle to product (Å; atoms in order): N5–O6 1.45, 2.52, 2.40; N7–Si8 1.72, 1.75, 2.57; N5–N7 2.40, 3.17, 1.37; O6–Si8 2.63, 2.61, 1.66